Calculated relative energies of isomers, kcal/mol (electronic energies, gas phase; best shapes found; machine-learned potential, ±0.6 kcal/mol)

CCCNC(=S)C=S < S=CC1(S)CCCN1 < CCC/N=C(\S)C=S < CCCNC(S)=C=S < CC/C=[NH+]\C(S)=C\[S-] < CCC[NH2+]C([S-])=C=S < CCCNC([S-])=C=[SH+]
0.0, 7.6, 11.4, 27.9, 28.0, 43.2, 44.2